Computed reactions and their energies (gas phase, no zero-point energy; reactants and products apart; closed-shell steps only; from a machine-learned potential)

Reactant: CN(C)C(=C=O)SN
Product: CN(C)C(=S)C(N)=O
Reaction energy: -48.8 ± 0.6 kcal/mol

Reactant: CN(C)C(=C=O)SN
Product: CN(C)C=S=N.[C-]#[O+]
Reaction energy: 13.6 ± 0.6 kcal/mol

Reactant: CN(C)C(=C=O)SN
Product: C=NC.NSC#CO
Reaction energy: 47.1 ± 0.6 kcal/mol

Reactant: COC(CO)/N=C(/C)Cl
Product: C=O.CC(Cl)/N=C/CO
Reaction energy: 18.9 ± 0.7 kcal/mol

Reactant: COC(CO)/N=C(/C)Cl
Product: C=O.CC(Cl)/N=C\CO
Reaction energy: 23.1 ± 0.6 kcal/mol

Reactant: COC(CO)/N=C(/C)Cl
Product: C=O.CO/C=N\C(C)Cl
Reaction energy: 19.6 ± 0.6 kcal/mol

Reactant: COC(CO)/N=C(/C)Cl
Product: CO[C@@H]1CO[C@](C)(Cl)N1
Reaction energy: -9.4 ± 0.6 kcal/mol

Reactant: C#CO/C(=C/NO)CC
Product: C#CO/C(C=N)=C\C.O
Reaction energy: -27.1 ± 0.6 kcal/mol

Reactant: C#CO/C(=C/NO)CC
Product: C#CO/C(C=N)=C/C.O
Reaction energy: -25.1 ± 0.6 kcal/mol

Reactant: C#CO/C(=C/NO)CC
Product: C=C=O.CC=C=CNO
Reaction energy: -4.9 ± 0.7 kcal/mol

Reactant: C#CO/C(=C/NO)CC
Product: C=C=O.CCC#CNO
Reaction energy: -0.1 ± 0.6 kcal/mol

Reactant: C#CO/C(=C/NO)CC
Product: C=C1OC1(/C=N/O)CC
Reaction energy: -29.7 ± 0.6 kcal/mol

Reactant: C#CO/C(=C/NO)CC
Product: C#COC(/C=N/O)CC
Reaction energy: -13.6 ± 0.6 kcal/mol

Reactant: C#CO/C(=C/NO)CC
Product: C#CC(NO)C(=O)CC
Reaction energy: -29.5 ± 0.6 kcal/mol

Reactant: C=C(C)C1=C(CN)C1C
Product: C=C(C)C(=C\C)/C=C/N
Reaction energy: -32.4 ± 0.6 kcal/mol

Reactant: C=C(C)C1=C(CN)C1C
Product: CC(C)=C1C(C)=C1CN
Reaction energy: 4.2 ± 0.6 kcal/mol

Reactant: C=C(C)C1=C(CN)C1C
Product: C=C/C(=C\CN)C(=C)C
Reaction energy: -23.1 ± 0.7 kcal/mol

Reactant: C=C(C)C1=C(CN)C1C
Product: CC/C(C)=C1C=C\1CN
Reaction energy: 9.9 ± 0.6 kcal/mol

Reactant: O=CC(O)O.O=CCN1CO1
Product: OC(O)C(O)O/C=C/N1CO1
Reaction energy: -7.6 ± 0.8 kcal/mol

Reactant: O=CC(O)O.O=CCN1CO1
Product: O=C[C@@H](O)O[C@H](O)CN1CO1
Reaction energy: -16.1 ± 0.8 kcal/mol

Reactant: C=C[C@@H]1NOCO[C@@H]1S
Product: C/C=C\NOCOC=S
Reaction energy: 8.4 ± 0.7 kcal/mol

Reactant: C=C[C@@H]1NOCO[C@@H]1S
Product: C=CC(C=S)NOCO
Reaction energy: 11.8 ± 0.7 kcal/mol

Reactant: C=C[C@@H]1NOCO[C@@H]1S
Product: C[C@H]1S[C@H]2OCON[C@H]21
Reaction energy: -4.1 ± 0.6 kcal/mol

Reactant: C=C[C@@H]1NOCO[C@@H]1S
Product: C=C/C(=C/S)NOCO
Reaction energy: 5.7 ± 0.6 kcal/mol

Reactant: O[C@@H](Cl)[C@@]1(Cl)CCOCS1
Product: Cl.OC(Cl)C1=CCOCS1
Reaction energy: 18.6 ± 0.7 kcal/mol

Reactant: O[C@@H](Cl)[C@@]1(Cl)CCOCS1
Product: Cl.O=CC1(Cl)CCOCS1
Reaction energy: 11.6 ± 0.7 kcal/mol

Reactant: O[C@@H](Cl)[C@@]1(Cl)CCOCS1
Product: Cl.O/C(Cl)=C1/CCOCS1
Reaction energy: 15.2 ± 0.7 kcal/mol

Reactant: O[C@@H](Cl)[C@@]1(Cl)CCOCS1
Product: C=C[C@@](Cl)(SCO)[C@@H](O)Cl
Reaction energy: 15.3 ± 0.7 kcal/mol

Reactant: O[C@@H](Cl)[C@@]1(Cl)CCOCS1
Product: ClC1CCOCS1.O=CCl
Reaction energy: 12.6 ± 0.7 kcal/mol

Reactant: C=C(N)C(C)C(=C)N=N
Product: C=C1C(C)C(=N)CN1N
Reaction energy: -12.4 ± 0.6 kcal/mol

Reactant: C=C(N)C(C)C(=C)N=N
Product: C[C@@H]1[C@]2(N)CC[C@]12N=N
Reaction energy: 13.4 ± 0.6 kcal/mol

Reactant: C=C(N)C(C)C(=C)N=N
Product: C[C@@H]1[C@@]2(N)CC[C@@]12N=N
Reaction energy: 13.4 ± 0.7 kcal/mol

Reactant: C=C(N)C(C)C(=C)N=N
Product: C=C([NH-])C(C)C(C)=[N+]=N
Reaction energy: 40.7 ± 2.1 kcal/mol